Calculated reactions, lowest barriers found (electronic energies, gas phase; reactants and products apart; machine-learned potential, ±0.02 eV)

reaction, barrier, reaction energy (eV)
C=CC1CSP1.OCOC1=[S+][BH2-]1>>BS[C@]1(OCO)C[C@@H]1[C@H]1CSP1,0.80,-1.08
C=CC1CSP1.OCOC1=[S+][BH2-]1>>C[C@H](OCOC1=[S+][BH2-]1)[C@@H]1CSP1,2.00,-0.83
C=CC1CSP1.OCOC1=[S+][BH2-]1>>[BH2-]1[S+]=C1OCOCCC1CSP1,2.35,-0.70
OBC(O)C#CCl>>OBC(Cl)=C=CO,1.05,-0.63
OBC(O)C#CCl>>B=O.OC=C=CCl,1.62,0.24
OBC(O)C#CCl>>OB1/C(=C\Cl)C1O,1.91,0.24
OBC(O)C#CCl>>OBC=C=C(O)Cl,2.90,-0.44